Calculated barriers (gas phase, electronic energies; relative to separate molecules; closed-shell steps only; machine-learned potential)

Reactions of C#CC(C)(O)Br.C/C(Cl)=C/NO

| product | barrier (kJ/mol) |
|---|---|
| C=C(Cl)[C@@H](NO)C(=C)[C@@](C)(O)Br | 125 ± 4 |
| C=C([C@@](C)(O)Br)[C@@](C)(Cl)/C=N/O | 131 ± 4 |
| C[C@@](O)(Br)/C=C/[C@](C)(Cl)/C=N\O | 148 ± 4 |
| Br.C#CC(C)=O.C=C(Cl)CNO | 187 ± 4 |

---

Reactions of C=CN(C)CCl

| product | barrier (kJ/mol) |
|---|---|
| C=CCl.C=NC | 259 ± 2 |
| CN1CCC1Cl | 270 ± 2 |
| C=C1CN1C.Cl | 341 ± 2 |
| [CH2-]/[N+](=C/C)CCl | 355 ± 2 |
| C=CN=C.CCl | 358 ± 2 |

---

Reactions of CC[Si](N)(CC)OC(C)O

| product | barrier (kJ/mol) |
|---|---|
| CC=O.CC[Si](N)(O)CC | 149 ± 3 |
| C=CO.CC[Si](N)(O)CC | 281 ± 3 |
| C.CC[Si](N)(CC)OC=O | 367 ± 3 |

---

Reactions of BC#CCC.CP1CC1

| product | barrier (kJ/mol) |
|---|---|
| BCP1CC1.C#CCC | 148 ± 3 |
| CCC#CBCP(C)C | 188 ± 3 |
| BC#CC(C)P(C)CC | 281 ± 3 |

---

Reactions of CN1C=C(O)N=C=C1CO

| product | barrier (kJ/mol) |
|---|---|
| C[n+]1cc(O)ncc1C[O-] | 33 ± 3 |
| CN1C=C([O-])[NH+]=C=C1CO | 131 ± 3 |
| CN1C=C(O)C1(C#N)CO | 222 ± 9 |
| CN1CC(=O)N=C=C1CO | 260 ± 3 |
| C#CO.C/N=C(/C#N)CO | 272 ± 3 |
| CN1CC(O)=N[C]C12CO2 | 294 ± 9 |

---

Reactions of CN(O)C(C)(C#N)CO

| product | barrier (kJ/mol) |
|---|---|
| C=O.CC(=C=N)N(C)O | 237 ± 3 |
| C=NC(C)(C#N)CO.O | 255 ± 3 |
| CN(O)C1(C)COC1=N | 343 ± 3 |

---

Reactions of C=C1C2=NC12.CSC=C=CN

| product | barrier (kJ/mol) |
|---|---|
| CS/C=C(\C=[NH2+])CC1=C2[N-]C12 | 68 ± 3 |
| CSC#CC(N)C1=C(C)C=N1 | 114 ± 4 |

---

Reactions of CC1=N[C]OC1.Nc1occc1F

| product | barrier (kJ/mol) |
|---|---|
| Cc1cocn1.N=C1OCC=C1F | 82 ± 4 |